[1,5] hydrogen shift, calculated barrier and reaction energy (gas phase, no zero-point energy; closed-shell steps only)

barrier, reaction energy in kcal/mol
FC/C(=N/S)C1=CC1>>FCC(N=S)=C1CC1  26 ± 1  1 ± 2
C/C=C(/CF)C(C)=N>>C=C/C(CF)=C(/C)N  29 ± 1  0 ± 1
FC(=S)C1=CN=CC1>>FC(=S)C1C=CN=C1  33 ± 1  9 ± 1
C=C=C1OC(=S)CC1=N>>C#CC1=C(N)CC(=S)O1  43 ± 1  -1 ± 1
[BH3-]/[O+]=C(/C)C=C>>BO/C(C)=C/C  44 ± 1  -36 ± 1
COCO/C(=[O+]\C)C(C)=N>>CO/C(O/C=[O+]\C)=C(\C)N  45 ± 2  8 ± 1
C/N=C(/F)C#CC#CN>>C=NC(F)=C=CC#CN  46 ± 1  13 ± 1
C1=NC2=NCOC1O2>>C1=NC2=NCC(O1)O2  46 ± 1  -14 ± 1
CSC1=CC=CCO1>>CSC1C=CC=CO1  48 ± 1  0 ± 1
C/[O+]=C\c1ccncc1>>C=[O+]/C=C1/C=CN=CC1  52 ± 1  36 ± 1
CCC(=O)C(=S)SC>>C=[S+]/C([S-])=C(\O)CC  54 ± 2  52 ± 2
NC1=C(NCF)C1=O>>N=C1C(O)=C1NCF  56 ± 1  20 ± 1
CC1=C(C=S)CC1>>CC1=CC/C1=C\S  60 ± 1  5 ± 1
COC1=NC=NSN1>>COC1=NSNC=N1  60 ± 1  5 ± 1
C=C(CC)C(=C)C(C)=C(C)C>>C=C(C)/C(C)=C(\C)C(=C)CC  65 ± 2  2 ± 1